[1,5] shift of a group, calculated barrier and reaction energy (gas phase, electronic energies; closed-shell steps only)

barrier, reaction energy in kcal/mol
C=C=C=C1C(=O)OC1Cl>>O=C1OC=C1C#CCCl  56 ± 1  4 ± 1
C=C1OC=C(C)C1=S>>C=C1S/C1=C(\C)C=O  47 ± 1  26 ± 1
C=C(C)/C(=C\OC)C(C)OC>>CC/C(C)=C(\C=O)C(C)OC  58 ± 1  -20 ± 1
NSC1=C(C=O)C1N>>NO/C=C1\C(=S)C1N  66 ± 1  37 ± 1
C=C(C)/C(C#CC)=C1\CN1>>CC#CC1=C(C)CCC1=N  35 ± 1  -51 ± 1
CS/C(C)=N\C(=S)C(C)O>>CS/C(=N\C(C)=S)C(C)O  62 ± 1  3 ± 1
CC1(C)C=C(Cl)C=C1SN>>CC1=CC(Cl)=CC1(C)SN  46 ± 1  0 ± 1
O=C(F)CC1ON=CC1=O>>O=N/C=C1/OC1CC(=O)F  67 ± 1  54 ± 1
O=C=C(CS)/N=C/C(O)(O)O>>O=C(O)/C(CS)=N\C=C(O)O  59 ± 1  -24 ± 1
CC1=c2occc2=CC1O>>CC1(O)C=Cc2ccoc21  46 ± 1  -6 ± 1
C#C/C(CC)=N\SC>>CC=C=C(CC)N=S  64 ± 1  14 ± 2
CC1(C)C=C(Cl)C=C1SN>>CC1=C(SN)C=C(Cl)C1C  49 ± 1  0 ± 1